Partners for N#CCc1ccc[nH]1: lowest computed barriers found (electronic energies, gas phase; reactants and products apart; closed-shell steps only; ±0.8 kcal/mol)

cyclopentadiene: C1=C[C@@H]2C[C@H]1C(Cc1ccc[nH]1)=N2, barrier 24.1 kcal/mol, ΔE -5.5 kcal/mol
hydroxyborane: OB/N=C/Cc1ccc[nH]1, barrier 21.2 kcal/mol, ΔE -30.3 kcal/mol
hydrazine: N=C(Cc1ccc[nH]1)NN, barrier 50.1 kcal/mol, ΔE -17.8 kcal/mol
hydrazoic acid: N#CC[C@]12NC=C[C@H]1N=NN2, barrier 29.6 kcal/mol, ΔE -5.2 kcal/mol
furan: N#CC[C@]12NC=C[C@H]1[C@H]1C=C[C@@H]2O1, barrier 34.6 kcal/mol, ΔE 8.4 kcal/mol
methylborane: CBN=CCc1ccc[nH]1, barrier 4.6 kcal/mol, ΔE -39.3 kcal/mol
borane: BC1(CC#N)CC=CN1, barrier 3.6 kcal/mol, ΔE -7.6 kcal/mol
phosphine: N#CCC1(P)C=CCN1, barrier 43.9 kcal/mol, ΔE 4.4 kcal/mol
formic acid: N#CCC1C=CC=N1.O=CO, barrier 20.3 kcal/mol, ΔE 14.6 kcal/mol
nitrone: C=C=NCN(C)Oc1ccc[nH]1, barrier 79.9 kcal/mol, ΔE 16.7 kcal/mol
dimethylamine: CN(C)C(=N)Cc1ccc[nH]1, barrier 42.7 kcal/mol, ΔE -15.5 kcal/mol
vinyl alcohol: N=C(CC=O)Cc1ccc[nH]1, barrier 21.7 kcal/mol, ΔE -17.5 kcal/mol
isoprene: C=C[C@]1(C)C[C@H]2C=C[C@]1(CC#N)N2, barrier 26.7 kcal/mol, ΔE -2.1 kcal/mol
ozone: N#CC[C@]12NC=C[C@H]1OOO2, barrier 2.4 kcal/mol, ΔE -39.6 kcal/mol